Calculated relative energies of isomers, kcal/mol (gas phase, no zero-point energy; best shapes found; ±0.6 kcal/mol)

| isomer | energy |
|---|---|
| CCC1=CC=N[SiH2]CC1 | 0.0 |
| C/C=C1\CC=N[SiH2]CC1 | 1.9 |
| C/C=C1/CC=N[SiH2]CC1 | 2.1 |
| CCC1C=C[SiH2]N=CC1 | 4.2 |
| CC[C@]12CC=N[SiH2][C@H]1C2 | 5.2 |
| CC[C@H]1CC=N[Si@H]2C[C@@H]12 | 13.7 |
| C=C=N[SiH2][C@H]1C[C@@H]1CC | 23.2 |

---

| isomer | energy |
|---|---|
| CC1=CBCC1C | 0.0 |
| CC1=C(C)CBC1 | 5.1 |
| B/C=C(/C)C(=C)C | 29.0 |

---

| isomer | energy |
|---|---|
| S=C1C=C2CCCC2N1 | 0.0 |
| NC1CCCC1=C=C=S | 40.0 |
| CCCC(=C=C=S)C=N | 52.0 |
| SC#C[C@]12CCC[C@H]1N2 | 54.9 |
| N=CCCCC#CC=S | 55.6 |
| N=CCCCC=C=C=S | 56.6 |
| SC1=C=C2CCCC2N1 | 60.4 |

---

| isomer | energy |
|---|---|
| CCS/C(C)=C\C(F)=C/[SiH2]Cl | 0.0 |
| CCSC1(C)[SiH2]CC(F)=C1Cl | 18.3 |
| C[C@H]1S[C@]1(C)[C@H](Cl)/C(F)=C\[SiH3] | 34.1 |
| CCS/C(C)=C(Cl)\C(F)=C/[SiH3] | 40.3 |
| C=C(SCC)/C(Cl)=C(/F)C[SiH3] | 42.8 |
| CCSC(C)/C(Cl)=C(/F)C=[SiH2] | 57.9 |
| CC[S+]1[SiH2]C[C-](F)C(Cl)=C1C | 59.3 |

---

| isomer | energy |
|---|---|
| CC(C)[C@H](C)C#C[C@H](O)C=O | 0.0 |
| CC(C)C(C)C#C/C(O)=C\O | 4.2 |
| CC(C)[C@H](C)/C=C1/O[C@@H]1C=O | 7.3 |
| CC(C)C(C)C1=C=C(O)CO1 | 13.6 |
| CC(C)[C@H](C)C#C[C@@H]1O[C@@H]1O | 14.1 |

---

| isomer | energy |
|---|---|
| CC(=O)SC(F)Cl | 0.0 |
| CC(=S)OC(F)Cl | 6.1 |
| C=C(O)SC(F)Cl | 18.5 |